Calculated reactions, lowest barriers found (gas phase, electronic energies; machine-learned potential, ±0.6 kcal/mol)

Start: O[C@]12OC[C@H](O1)[C@@H]2Br
- O=CCO/C(O)=C/Br: activation energy 29.2 kcal/mol   ΔE -2.9 kcal/mol
- O=C(O)OC/C=C/Br: activation energy 43.1 kcal/mol   ΔE -35.3 kcal/mol
- O=C1O[C@@H](CO)[C@@H]1Br: activation energy 45.5 kcal/mol   ΔE -23.7 kcal/mol